Loss of hydrogen sulfide, calculated barrier (gas phase, no zero-point energy; closed-shell steps only; ±0.02 eV)

barrier in eV
CC(C)(CN)/C(N)=C/CS → C=CC(=N)C(C)(C)CN.S: 1.44
O[C@H](S)/C=C1/C[C@@H]1Cl → O=C/C=C1/CC1Cl.S: 1.86
NCC(S)C[SiH3] → NC/C=C/[SiH3].S: 2.84
C=CCC(C)(S)[SiH2]CCl → C=CCC(=C)[SiH2]CCl.S: 2.89
CC#CC(S)[SiH2]C → C=C=C=C[SiH2]C.S: 2.95
NCC([SiH3])CS → C=C([SiH3])CN.S: 3.02
CC1=C(CS)C(=S)SC1 → C=C1C(=S)SC=C1C.S: 3.03
CC(S)CN → C/C=C\N.S: 3.10
NCC(Br)CS → C=C(Br)CN.S: 3.34
CC1(Br)C=CCN1CCS → C=CN1CC=CC1(C)Br.S: 3.40